Computed reactant, transition state and product (electronic energies, gas phase; ±0.6 kcal/mol)

NB1CCC1=C(O)O → NB1CCC1C(=O)O ([1,3] hydrogen shift)

Reactant (Å):
N 0.1 -1.4 -1.9
B 0.5 -0.6 -0.8
C 1.8 -0.0 -0.2
C 1.0 0.8 0.8
C -0.3 0.2 0.3
C -1.6 0.4 0.8
O -1.8 1.2 1.8
O -2.7 -0.2 0.3
H -0.8 -1.6 -2.2
H 0.8 -1.7 -2.5
H 2.5 0.6 -0.8
H 2.5 -0.8 0.3
H 1.1 1.9 0.7
H 1.2 0.6 1.9
H -2.8 1.1 2.0
H -2.4 -0.9 -0.3

Transition state (Å), 40.0 kcal/mol above it:
N -1.7 -1.4 0.0
B -0.9 -0.3 0.3
C -0.9 0.9 1.3
C 0.5 1.3 0.9
C 0.4 0.2 -0.3
C 1.3 -0.5 -1.1
O 2.6 -0.7 -0.8
O 0.8 -0.9 -2.1
H -1.5 -2.1 -0.7
H -2.6 -1.6 0.5
H -1.7 1.7 1.1
H -1.0 0.7 2.4
H 0.7 2.3 0.5
H 1.3 1.0 1.6
H 3.0 -1.2 -1.6
H -0.1 -0.1 -1.6

Product (Å), at -24.3 kcal/mol:
N -1.6 -1.5 0.1
B -1.0 -0.3 0.2
C -0.9 0.9 1.3
C 0.5 1.2 0.7
C 0.2 0.4 -0.6
C 1.2 -0.5 -1.2
O 2.3 -0.6 -0.6
O 1.0 -1.2 -2.2
H -1.4 -2.1 -0.7
H -2.3 -1.9 0.7
H -1.6 1.7 1.1
H -1.0 0.7 2.4
H 0.7 2.2 0.6
H 1.3 0.7 1.2
H 2.9 -1.3 -1.0
H -0.2 1.0 -1.4

Bond lengths, start to saddle to product (Å; atoms in order): O8–H16 0.96, 1.30, 2.65; C5–H16 2.44, 1.47, 1.09